Calculated reactions (gas phase, electronic energies; relative to separate molecules; closed-shell steps only; machine-learned potential, ±0.7 kcal/mol)

CN1[NH:1]/[C:2]1=N\F.N#CC(Cl)[NH2:3]>>CN([NH2:1])/[C:2](=N/F)[NH:3]C(Cl)C#N
broken N1–C2, N3–H4; formed N1–H4, C2–N3
energy change -44.4 kcal/mol, barrier 38.6 kcal/mol

CC/C(S)=C/[NH2:3].C[P:1]1C[CH2:2]1>>CC/C(S)=C/[NH:3][P:1](C)C[CH3:2]
broken P1–C2, N3–H4; formed P1–N3, C2–H4
energy change -31.2 kcal/mol, barrier 55.9 kcal/mol